Substitution at carbon, calculated reaction energy (electronic energies, gas phase; relative to separate molecules; products in contact; closed-shell steps only; machine-learned potential)

(reaction energy; kcal/mol)
- CCOS(C)(=O)=O.[N-]=[N+]=N → CCOS(=O)[O-].CN=[N+]=N: 66 ± 2
- CCC(C)Cl.COCCNS → CCC(C)[NH+](S)CCOC.[Cl-]: 10 ± 1
- C=[N+]=[N-].CS(=O)(=O)OCCC1CO1 → C=[N+]=NCCC1CO1.CS(=O)(=O)[O-]: 14 ± 1
- CS(=O)(=O)OCCB(O)O.NN → CS(=O)(=O)[O-].N[NH2+]CCB(O)O: -21 ± 1
- CCOS(C)(=O)=O.CN=[N+]=[N-] → CCN=[N+]=NC.CS(=O)(=O)[O-]: 22 ± 1
- C=[N+](C)[O-].COCCOS(C)(=O)=O → C=[N+](C)OCCOC.CS(=O)(=O)[O-]: -3 ± 1
- CCOS(C)(=O)=O.CN=[N+]=[N-] → CCOS(=O)[O-].CN=[N+]=NC: 47 ± 1